Loss of formaldehyde, calculated barrier and reaction energy (gas phase, electronic energies; products apart; closed-shell steps only; from a machine-learned potential)

(barrier, reaction energy; kcal/mol)
CNC1=C[C@]2(C[C@H]2C)[C@H]1OC>>C=O.CNC1=C[C@]2(C1)C[C@H]2C  53.3 ± 0.8  +11.6 ± 0.8
OCC(Cc1ccccc1)C1CC1>>C=O.c1ccc(CCC2CC2)cc1  92.8 ± 0.5  +19.1 ± 0.5
CCCC(C=O)CO>>C=O.CC/C=C/CO  71.9 ± 0.3  +31.7 ± 0.3
COCC(CN)CO>>C=O.CC(CN)CO  91.6 ± 2.1  +9.8 ± 0.6
CP(C)CCCO>>C=O.CCP(C)C  92.3 ± 0.5  +18.3 ± 0.5
CC([SiH3])CO>>C=O.CC[SiH3]  88.9 ± 0.3  +17.7 ± 0.3
CC#CC(CO)CCC(C)=O>>C=O.CC=C=CCCC(C)=O  48.5 ± 0.4  +22.0 ± 0.5
CC(=O)NCC(CO)P(C)C>>C=O.CC(=O)NCCP(C)C  88.9 ± 0.8  +18.1 ± 0.8
OCCC(CO)Oc1ccccc1>>C=O.OCCCOc1ccccc1  108.3 ± 0.5  +19.8 ± 0.5
C=C(C)CC(CO)c1ccco1>>C=C(C)CCc1ccco1.C=O  93.3 ± 0.5  +19.4 ± 0.5
Cc1ccc(C(C)CO)cc1>>C=O.CCc1ccc(C)cc1  92.4 ± 0.4  +20.0 ± 0.4
C=C(C#N)CCCO>>C=C(C#N)CC.C=O  94.5 ± 0.6  +18.2 ± 0.6
CP(C)CC(CO)CC#N>>C=O.CP(C)CCCC#N  96.1 ± 0.7  +20.2 ± 0.7
CSCC(CO)CCO>>C=O.CSCC(C)CO  92.5 ± 0.6  +18.3 ± 0.6
COCCC(CN)CO>>C=O.COCCCCN  84.0 ± 0.7  +18.6 ± 0.6